Calculated reactions, lowest barriers found (gas phase, no zero-point energy; reactants and products apart; closed-shell steps only; from a machine-learned potential, ±0.9 kcal/mol)

Reactions of FB(F)F.O=[N+]([O-])c1ccc[nH]1
  Fc1ccc[nH]1.O=NOB(F)F   reaction energy +20.0 kcal/mol   activation energy 67.7 kcal/mol